[3+2] cycloaddition, calculated reaction energy (gas phase, electronic energies; relative to separate molecules; machine-learned potential)

(reaction energy; kcal/mol)
C=CC(F)F.C=[O+][O-] → FC(F)C1CCOO1: -66.9 ± 0.6
C=CC1CO1.C=[O+][O-] → C1C[C@@H]([C@H]2CO2)OO1: -65.8 ± 0.3
C=CS(C)=O.C=[N+](C)[O-] → CN1CC(S(C)=O)CO1: -31.5 ± 0.7
C=CC1CO1.O=[O+][O-] → C1OOO[C@@H]1[C@H]1CO1: -55.2 ± 0.5
C=Cc1ccc(C(F)(F)F)cc1.O=[O+][O-] → FC(F)(F)c1ccc(C2COOO2)cc1: -53.3 ± 1.1
C=CCC.C=[N+](C)[O-] → CCC1CCN(C)O1: -33.3 ± 0.6
C#CC=C.CN=[N+]=[N-] → C#CC1CN(C)N=N1: -24.0 ± 0.6